[R]CF with dimethylborane: computed barriers for 5 substituents R (gas phase, electronic energies; reactants and products apart; lowest routes found; ±0.018 eV)

R = methyl: CBC.CCF → CB(C)C(C)F.[H][H]

| R | barrier relative to R = H (eV) | reaction energy (eV) |
|---|---|---|
| H | 0.00 | 0.10 |
| cyclopropyl | -0.02 | 0.15 |
| silyl | -0.07 | -0.07 |
| methyl | -0.01 | 0.16 |
| tert-butyl | 0.13 | 0.22 |
(R = H: 1.29 eV)